Easiest reactions found, calculated (gas phase, electronic energies; products apart; closed-shell steps only)

reaction, reaction energy, barrier (kcal/mol)
CC(=O)C(=O)CCC(=O)C(F)(F)F>>CC1(O)OC(C(F)(F)F)=CCC1=O,+0.9 ± 0.9,36.8 ± 0.9
CC(=O)C(=O)CCC(=O)C(F)(F)F>>CC(=O)C1(O)CC=C(C(F)(F)F)O1,+2.6 ± 0.9,44.5 ± 0.9
CC(=O)C(=O)CCC(=O)C(F)(F)F>>CC(=O)C1=CCC(O)(C(F)(F)F)O1,+0.5 ± 0.9,47.0 ± 0.9
CC(=O)C(=O)CCC(=O)C(F)(F)F>>CC(=O)/C(O)=C\CC(=O)C(F)(F)F,+9.5 ± 0.9,70.6 ± 0.9
CC(=O)C(=O)CCC(=O)C(F)(F)F>>C=C(O)C(=O)CCC(=O)C(F)(F)F,+4.4 ± 0.9,74.2 ± 0.9
CC(=O)C(=O)CCC(=O)C(F)(F)F>>CC(=O)/C(O)=C/CC(=O)C(F)(F)F,+2.7 ± 0.9,78.2 ± 0.9
CC(=O)C(=O)CCC(=O)C(F)(F)F>>O=CCC(=O)CCC(=O)C(F)(F)F,+4.1 ± 0.9,85.1 ± 0.9
COCC(=O)CCC(=O)OC(C)=O>>C=C=O.COCC(=O)CCC(=O)O,+26.3 ± 0.5,40.1 ± 0.5
COCC(=O)CCC(=O)OC(C)=O>>COCC1(O)CC=C(OC(C)=O)O1,+15.9 ± 0.5,51.0 ± 0.6
COCC(=O)CCC(=O)OC(C)=O>>COCC1=CCC(O)(OC(C)=O)O1,+8.4 ± 0.5,51.9 ± 0.5
COCC(=O)CCC(=O)OC(C)=O>>COC/C(O)=C/CC(=O)OC(C)=O,+9.9 ± 0.5,77.7 ± 0.6
COCC(=O)CCC(=O)OC(C)=O>>C.CC(=O)OC(=O)CCC(=O)C=O,+3.2 ± 0.5,92.2 ± 2.1
C#CCC(=O)CCC(=O)C(=O)OC>>COC(=O)C1(O)C=C=CC(=O)CC1,-2.6 ± 0.5,43.0 ± 0.5
C#CCC(=O)CCC(=O)C(=O)OC>>C#CCC1=CCC(O)(C(=O)OC)O1,+1.2 ± 0.5,46.9 ± 0.5
C#CCC(=O)CCC(=O)C(=O)OC>>C=C=C.COC(=O)C(=O)CC=C=O,+29.3 ± 0.5,64.8 ± 2.1
C#CCC(=O)CCC(=O)C(=O)OC>>C=C1CC(=O)CC=C(C(=O)OC)O1,-18.6 ± 0.5,67.4 ± 0.6
C#CCC(=O)CCC(=O)C(=O)OC>>C#CC=C=O.CCC(=O)C(=O)OC,+26.2 ± 0.5,86.2 ± 0.5
CC(=O)OC(=O)CCC(N)=O>>CC(=O)O.NC(=O)CC=C=O,+27.9 ± 0.8,41.9 ± 0.8
CC(=O)OC(=O)CCC(N)=O>>CC(=O)OC(=O)CCC(=N)O,+13.2 ± 0.8,47.5 ± 0.8
CC(=O)OC(=O)CCC(N)=O>>CC(=O)OC1(O)CC=C(N)O1,+21.4 ± 0.8,57.4 ± 0.8
CC(=O)OC(=O)CCC(N)=O>>CCC(=O)OC(C)=O.N=C=O,+17.0 ± 0.8,87.3 ± 0.8
O=C(O)CC(=O)CCC(=O)[N+](=O)[O-]>>O=NOC(=O)CCC(=O)CC(=O)O,-12.6 ± 0.9,30.0 ± 0.9
O=C(O)CC(=O)CCC(=O)[N+](=O)[O-]>>O=C=CCC(=O)CC(=O)O.O=NO,+20.5 ± 0.9,41.2 ± 0.9
O=C(O)CC(=O)CCC(=O)[N+](=O)[O-]>>C=C=O.O=NOCC(=O)CC(=O)O,+29.4 ± 0.9,100.0 ± 0.9
C#CCC(=O)CCC(=O)CCO>>C#CCC1=CCC(O)(CCO)O1,+7.8 ± 0.5,40.9 ± 0.5
C#CCC(=O)CCC(=O)CCO>>C#CCC(=O)CCC(=C)O.C=O,+35.0 ± 0.5,41.6 ± 0.5
C#CCC(=O)CCC(=O)CCO>>C#CCC1(O)CC=C(CCO)O1,+8.2 ± 0.5,45.3 ± 0.5
C#CCC(=O)CCC(=O)CCO>>O=C(CCO)CCc1ccco1,-25.5 ± 0.5,65.3 ± 0.5
C#CCC(=O)CCC(=O)CCO>>O=C(CCO)CCC1C=C=CO1,+46.2 ± 0.5,71.4 ± 0.5
C#CCC(=O)CCC(=O)CCO>>C#CC/C(O)=C/CC(=O)CCO,+10.3 ± 0.5,78.5 ± 0.5
O=C(F)CCC(=O)C1CC1>>OC1(C2CC2)CC=C(F)O1,+25.8 ± 0.7,48.5 ± 0.7
O=C(F)CCC(=O)C1CC1>>C=C/C=C(\O)CCC(=O)F,+4.8 ± 0.7,67.0 ± 2.1
O=C(F)CCC(=O)C1CC1>>O=C(F)C/C=C(\O)C1CC1,+14.2 ± 0.7,70.8 ± 0.7
O=C(F)CCC(=O)C1CC1>>C=C(C)C(=O)CCC(=O)F,-6.5 ± 0.7,77.3 ± 2.1
O=C(F)CCC(=O)C1CC1>>O=C(C/C=C(/O)F)C1CC1,+25.9 ± 0.7,79.3 ± 0.7
O=C(F)CCC(=O)C1CC1>>O=C1CCC(O)(F)C12CC2,+1.1 ± 0.7,80.0 ± 0.7
O=C(F)CCC(=O)C1CC1>>O=C1CCC(=O)C1CCF,-3.8 ± 0.7,80.7 ± 0.8
O=C(F)CCC(=O)C1CC1>>C=C1CC(=O)CCC1=O.F,+5.3 ± 0.7,84.7 ± 0.7
O=C(F)CCC(=O)C1CC1>>O=C(CCF)C1CC1.[C-]#[O+],+22.1 ± 0.7,96.6 ± 0.7
C[Si](C)(C)C(=O)CCC(=O)CO>>C[Si](C)(C)C(=O)CCC1(O)CO1,+19.2 ± 0.8,58.3 ± 0.8
C[Si](C)(C)C(=O)CCC(=O)CO>>C[Si](C)(C)OCC(=O)CCC=O,-24.4 ± 0.8,62.6 ± 0.8
C[Si](C)(C)C(=O)CCC(=O)CO>>C[Si](C)(C)C(=O)CC(C=O)CO,+8.4 ± 0.8,81.2 ± 0.8
C[Si](C)(C)C(=O)CCC(=O)CO>>C=O.C[Si](C)(C)C(=O)CCC=O,+27.0 ± 0.8,109.2 ± 0.8
C[Si](C)(C)C(=O)CCC(=O)CO>>C=CC(=O)CO.C[Si](C)(C)C=O,+33.9 ± 0.8,115.5 ± 2.2
CC(=O)C(=O)CCC(=O)C1CC1>>CC(=O)C(=O)C/C=C(\O)C1CC1,+10.9 ± 0.5,60.4 ± 2.1
CC(=O)C(=O)CCC(=O)C1CC1>>C=CCC(=O)CCC(=O)C(C)=O,-1.5 ± 0.5,63.2 ± 2.1
CC(=O)C(=O)CCC(=O)C1CC1>>C=C(O)C(=O)CCC(=O)C1CC1,+7.7 ± 0.5,73.2 ± 0.5
CC(=O)C(=O)CCC(=O)C1CC1>>C=C(C)C(=O)CCC(=O)C(C)=O,-4.7 ± 0.5,77.9 ± 2.1
CC(=O)CC(=O)CCC(=O)c1ccco1>>CC(=O)/C=C1\CCC(O)(c2ccco2)O1,+4.3 ± 0.6,43.7 ± 0.6
CC(=O)CC(=O)CCC(=O)c1ccco1>>C/C(O)=C\C(=O)CCC(=O)c1ccco1,+6.0 ± 0.6,59.6 ± 0.6
CC(=O)CC(=O)CCC(=O)c1ccco1>>CC(=O)/C=C(\O)CCC(=O)c1ccco1,+8.3 ± 0.6,64.8 ± 0.6
CC(=O)CC(=O)CCC(=O)c1ccco1>>CC(=O)CC1=CCC(=O)C2(CC=CO2)O1,+15.1 ± 0.6,65.7 ± 0.6
CC(=O)CC(=O)CCC(=O)c1ccco1>>C=CC(=O)c1ccco1.CC(=O)CC=O,+32.3 ± 0.6,88.5 ± 0.6
NC(=O)CCC(=O)C1CC1>>N=C(O)CCC(=O)C1CC1,+13.2 ± 0.7,47.7 ± 0.7
NC(=O)CCC(=O)C1CC1>>N=C1CCC(O)(C2CC2)O1,+12.9 ± 0.7,52.7 ± 0.7
NC(=O)CCC(=O)C1CC1>>C=CCC(=O)CCC(N)=O,-1.3 ± 0.7,65.4 ± 2.1
NC(=O)CCC(=O)C1CC1>>C=C/C=C(\O)CCC(N)=O,+5.6 ± 0.7,67.3 ± 2.1
NC(=O)CCC(=O)C1CC1>>C=C(C)C(=O)CCC(N)=O,-6.3 ± 0.7,78.1 ± 2.1
NC(=O)CCC(=O)C1CC1>>C1CC1.O=C1CCC(=O)N1,+3.2 ± 0.7,85.4 ± 0.7
NC(=O)CCC(=O)C1CC1>>CCC(=O)C1CC1.N=C=O,+18.0 ± 0.7,86.9 ± 0.7
C=CC(=O)CCC=O>>C=CC1(O)CC=CO1,+7.1 ± 0.3,43.6 ± 0.3
C=CC(=O)CCC=O>>C=CC1=CCC(O)O1,+2.2 ± 0.3,44.6 ± 0.3
C=CC(=O)CCC=O>>C1=C2CCC(OC1)O2,+29.2 ± 0.3,53.1 ± 0.3
C=CC(=O)CCC=O>>C=C[C@]1(O)C[C@@H]1C=O,+20.2 ± 0.3,61.0 ± 2.0
C=CC(=O)CCC=O>>C=C=C1CCC(O)O1,+20.1 ± 0.3,61.7 ± 0.3
C=CC(=O)CCC=O>>C/C=C1/CCC(=O)O1,-20.4 ± 0.3,67.1 ± 0.3
C=CC(=O)CCC=O>>C=CC(=O)C/C=C/O,+10.1 ± 0.3,70.8 ± 0.3
C=CC(=O)CCC=O>>C=C=C(O)CCC=O,+25.8 ± 0.3,72.7 ± 0.3
C=CC(=O)CCC=O>>C=CC(=O)C/C=C\O,+6.3 ± 0.3,73.7 ± 0.3